Lowest calculated barriers found (gas phase, no zero-point energy; products apart; closed-shell steps only)

reactant: CCOCC(C)(O)C(=O)CO
product: CCOC[C@]1(C)O[C@]1(O)CO
barrier: 259 ± 2 kJ/mol
reaction energy: 88 ± 2 kJ/mol

reactant: CCOCC(C)(O)C(=O)CO
product: C=O.CCOCC(C)O.[C-]#[O+]
barrier: 334 ± 2 kJ/mol
reaction energy: 117 ± 2 kJ/mol

reactant: CCOCC(C)(O)C(=O)CO
product: CCOCC(C)=O.O=CCO
barrier: 396 ± 2 kJ/mol
reaction energy: 82 ± 2 kJ/mol

reactant: CCOCC(C)(O)C(=O)CO
product: C.CCOCC(=O)C(=O)CO
barrier: 401 ± 2 kJ/mol
reaction energy: 80 ± 2 kJ/mol

reactant: CCOCC(C)(O)C(=O)CO
product: CC(=O)C(=O)CO.CCOC
barrier: 416 ± 2 kJ/mol
reaction energy: 76 ± 2 kJ/mol

reactant: CCOCC(C)(O)C(=O)CO
product: C=O.CCOCC(C)(O)C=O
barrier: 451 ± 2 kJ/mol
reaction energy: 107 ± 2 kJ/mol

---

reactant: CNNC#COC
product: C=N.COC=C=N
barrier: 132 ± 2 kJ/mol
reaction energy: -84 ± 2 kJ/mol

reactant: CNNC#COC
product: CN/N=C\[C]OC
barrier: 273 ± 2 kJ/mol
reaction energy: 8 ± 2 kJ/mol

---

reactant: C=C(N)NC(C)(C)OC
product: C=C(C)OC.CC(=N)N
barrier: 219 ± 3 kJ/mol
reaction energy: 33 ± 3 kJ/mol

reactant: C=C(N)NC(C)(C)OC
product: COC(C)(C)/N=C(/C)N
barrier: 221 ± 3 kJ/mol
reaction energy: -49 ± 3 kJ/mol

reactant: C=C(N)NC(C)(C)OC
product: C=C([NH-])[NH2+]C(C)(C)OC
barrier: 225 ± 3 kJ/mol
reaction energy: 163 ± 3 kJ/mol

reactant: C=C(N)NC(C)(C)OC
product: C=C([NH3+])[N-]C(C)(C)OC
barrier: 226 ± 3 kJ/mol
reaction energy: 173 ± 3 kJ/mol

reactant: C=C(N)NC(C)(C)OC
product: C=C(N)N=C(C)C.CO
barrier: 239 ± 3 kJ/mol
reaction energy: 61 ± 3 kJ/mol

reactant: C=C(N)NC(C)(C)OC
product: COC(C)(C)NC(C)=N
barrier: 249 ± 3 kJ/mol
reaction energy: -34 ± 3 kJ/mol

---

reactant: COC(C)(C)CC(=S)CBr
product: C=C(C)OC.C=C(S)CBr
barrier: 179 ± 3 kJ/mol
reaction energy: 95 ± 3 kJ/mol

reactant: COC(C)(C)CC(=S)CBr
product: CC(C)=CC(=S)CBr.CO
barrier: 224 ± 3 kJ/mol
reaction energy: 63 ± 3 kJ/mol

reactant: COC(C)(C)CC(=S)CBr
product: COC(C)(C)/C=C(/S)CBr
barrier: 258 ± 3 kJ/mol
reaction energy: 11 ± 3 kJ/mol

reactant: COC(C)(C)CC(=S)CBr
product: CC1(C)CC(CBr)SCO1
barrier: 262 ± 9 kJ/mol
reaction energy: -79 ± 3 kJ/mol

reactant: COC(C)(C)CC(=S)CBr
product: C=C(C)CC(=S)CBr.CO
barrier: 277 ± 3 kJ/mol
reaction energy: 76 ± 3 kJ/mol

reactant: COC(C)(C)CC(=S)CBr
product: C=C(CBr)SC.CC(C)=O
barrier: 334 ± 3 kJ/mol
reaction energy: 10 ± 3 kJ/mol